Loss of hydrogen sulfide, calculated (gas phase, no zero-point energy; products apart; closed-shell steps only; machine-learned potential)

(reaction energy, barrier; eV)
ON(Cl)CS → C=[N+]([O-])Cl.S: 0.87 ± 0.02, 1.67 ± 0.02
C=C(C)OC(O)(F)S → C=C(C)OC(=O)F.S: -0.20 ± 0.02, 1.70 ± 0.02
CCC(CCl)CC(C)(C)S → C=C(C)CC(CC)CCl.S: 0.82 ± 0.03, 2.81 ± 0.03
CC/N=C/SC(O)S → CC/N=C/SC=O.S: 0.43 ± 0.02, 2.05 ± 0.02
PC1(S)CCCC1 → P=C1CCCC1.S: 0.74 ± 0.02, 2.43 ± 0.02
CCC1(S)CCON1 → CCC1=NOCC1.S: 0.19 ± 0.02, 1.68 ± 0.03
C=C(CCS)C(C)CC → C=CC(=C)C(C)CC.S: 0.80 ± 0.03, 3.27 ± 0.03
CO/C(S)=C\C(C)[SiH3] → COC#CC(C)[SiH3].S: 1.81 ± 0.02, 3.42 ± 0.03
CC(S)(S)CC(O)S → CC(=S)CC(O)S.S: 0.56 ± 0.03, 1.78 ± 0.02
SCCC1=C[SiH2]CO1 → C=CC1=C[SiH2]CO1.S: 0.85 ± 0.02, 3.26 ± 0.03